Isomers by computed energy, kJ/mol (electronic energies, gas phase; best shapes found; from a machine-learned potential, ±1.5 kJ/mol)

isomer,energy
C=C1CC=CCCC1=C,0
C=C1C[C@@H]2C[C@H]2CC1=C,132
C1CC2=C1C[C@@H]1C[C@H]1C2,156
C=C1C[C@]23C[C@H]2C[C@]13C,181